Computed reactions, easiest found (electronic energies, gas phase; reactants and products apart)

C#CC(S)(SC)/C(=N\C)OC

| product | barrier (kcal/mol) | reaction energy (kcal/mol) | kind |
|---|---|---|---|
| C#CC(=S)/C(=N\C)OC.CS | 36 ± 1 | 16 ± 1 | loss of methanethiol |


C/C=C/CCl.C1=CCC=C1

| product | barrier (kcal/mol) | reaction energy (kcal/mol) | kind |
|---|---|---|---|
| C[C@H]1[C@H](CCl)[C@H]2C=C[C@@H]1C2 | 20 ± 1 | -28 ± 1 | [4+2] cycloaddition |


CN=[N+]=[N-].ClC/C=C\c1cccs1

| product | barrier (kcal/mol) | reaction energy (kcal/mol) | kind |
|---|---|---|---|
| CN1N=N[C@H](CCl)[C@@H]1c1cccs1 | 21 ± 1 | -27 ± 1 | [3+2] cycloaddition |
| CN1N=N[C@H](c2cccs2)[C@@H]1CCl | 24 ± 1 | -26 ± 1 | [3+2] cycloaddition |
| CN1N=N[C@H]2C=CS[C@]21/C=C\CCl | 29 ± 1 | -6 ± 1 | [3+2] cycloaddition |
| CN1N=N[C@]2(/C=C\CCl)SC=C[C@H]12 | 30 ± 1 | -5 ± 1 | [3+2] cycloaddition |
| CN1[C@@H](CCl)[C@H]1c1cccs1.N#N | 34 ± 2 | -57 ± 1 |  |
| C/N=N/N1[C@@H](CCl)[C@H]1c1cccs1 | 37 ± 1 | 8 ± 1 | [2+1] cycloaddition |


COC(O)(F)NCF

| product | barrier (kcal/mol) | reaction energy (kcal/mol) | kind |
|---|---|---|---|
| COC(=O)NCF.F | 20 ± 1 | -10 ± 1 | loss of hydrogen fluoride |
| CO/C(O)=N/CF.F | 38 ± 1 | 9 ± 1 | loss of hydrogen fluoride |
| COC(=O)F.NCF | 41 ± 1 | 0 ± 1 |  |
| CO.O=C(F)NCF | 41 ± 1 | 1 ± 1 | loss of methanol |
| C=NC(O)(F)OC.F | 54 ± 1 | 16 ± 1 | loss of hydrogen fluoride |
| CO/C(F)=N\CF.O | 59 ± 1 | 21 ± 1 | loss of water |
| CO/C(F)=N/CF.O | 60 ± 1 | 17 ± 1 | loss of water |